Calculated barriers (gas phase, electronic energies; from a machine-learned potential, ±2 kJ/mol)

product, barrier (kJ/mol)

# N[C@@]1(O)CCC[C@@H]1O
N.O=C1CCCC1O	160
N=C1CCCC1O.O	241
NC1(O)C=CCC1.O	307
CCCC(N)(O)C=O	348